Calculated reaction energies (electronic energies, gas phase; reactants and products apart; closed-shell steps only; machine-learned potential)

reaction, reaction energy (kJ/mol)
C[C@H](O)C[C@@H]1CCS1 -> C=CCC(C)O.C=S | +125 ± 2
C[C@H](O)C[C@@H]1CCS1 -> CC(O)/C=C/CCS | +17 ± 2
C[C@H](O)C[C@@H]1CCS1 -> CC(O)C/C=C/CS | +11 ± 2
C[C@H](O)C[C@@H]1CCS1 -> C[C@H]1C[C@@H](S)CCO1 | -47 ± 2
C[C@H](O)C[C@@H]1CCS1 -> C/C=C/C1CCS1.O | +55 ± 2
C[C@H](O)C[C@@H]1CCS1 -> C=CCC1CCS1.O | +66 ± 2
C=C(Br)OCF.C=NC(C)N=S -> C=N/C(C)=N/SCC(Br)OCF | -235 ± 9
O[C@]1(CBr)C[C@H]2CN=C1S2 -> O[C@@]1(CBr)C#[N+]C[C@@H]([S-])C1 | +55 ± 3
C/C=C(\C(C)=O)C(CC)NC -> C=C/C(=C(/C)O)C(CC)NC | +45 ± 3
C/C=C(\C(C)=O)C(CC)NC -> CC[C@H](NC)[C@@]1(CC)CC1=O | +103 ± 3
C/C=C(\C(C)=O)C(CC)NC -> CN[C@H]1CC[C@@H](C)/C1=C(/C)O | -24 ± 3
C/C=C(\C(C)=O)C(CC)NC -> C/C=C(/C=N/C)C(C)=O.CC | +62 ± 3
O=C1NCC1=C=S -> C=N.O=C=C=C=S | +79 ± 2
O=C1NCC1=C=S -> C=C=C=S.N=C=O | +75 ± 2
O=C1NCC1=C=S -> OC1=NCC1=C=S | +66 ± 2
O=C1NCC1=C=S -> O=C1NC=C1C=S | +36 ± 2
O=C1NCC1=C=S -> O=C=NCC=C=S | -35 ± 2
C#CCC1(C)OCC=C(C)S1 -> C#CCC(C)=O.C=CC(C)=S | +81 ± 3
C#CCC1(C)OCC=C(C)S1 -> C#CCC(=C)OCCC(C)=S | +83 ± 3
C#CCC1(C)OCC=C(C)S1 -> C#C/C=C(\C)OC/C=C(/C)S | +61 ± 3
C#CCC1(C)OCC=C(C)S1 -> C#CCC(C)(S)OCC=C=C | +158 ± 3
N#C[C@H](N)[C@@H]1CN1 -> [CH2-]/[NH+]=C/C(N)C#N | +92 ± 2
N#C[C@H](N)[C@@H]1CN1 -> N=CC1CN1.[C-]#[NH+] | +164 ± 2
N#C[C@H](N)[C@@H]1CN1 -> C/N=C/C(N)C#N | -37 ± 2
N#C[C@H](N)[C@@H]1CN1 -> N=C1[C@H](N)[C@@H]2CN12 | +89 ± 2
FC(C#CCl)=C1CC1 -> FC12C(Cl)=C1C21CC1 | +106 ± 2
FC(C#CCl)=C1CC1 -> FC(=C=CCl)C1=CC1 | +43 ± 2
FC(C#CCl)=C1CC1 -> C=C1CC(Cl)=C=C1F | -23 ± 2
FC(C#CCl)=C1CC1 -> FCCC#CC#CCl | -40 ± 2
FC(C#CCl)=C1CC1 -> FC1=C(Cl)C1=C1CC1 | +108 ± 2